Calculated reaction energies (electronic energies, gas phase; products apart; closed-shell steps only; machine-learned potential)

Reactant: O=C1CC/C1=N/N=C=S
Product: S=C1N=NC2=C(CC2)O1
Reaction energy: 94 ± 3 kJ/mol

Reactant: O=C1CC/C1=N/N=C=S
Product: C=C.O=C=C=NN=C=S
Reaction energy: 219 ± 3 kJ/mol

Reactant: O=C1CC/C1=N/N=C=S
Product: OC1=CC/C1=N/N=C=S
Reaction energy: 26 ± 3 kJ/mol

* * *

Reactant: C/C(=C\O)C1(O)CN1
Product: C/C(=C\O)C(=O)CN
Reaction energy: -104 ± 2 kJ/mol

Reactant: C/C(=C\O)C1(O)CN1
Product: C/C(CO)=C(\O)C=N
Reaction energy: -75 ± 2 kJ/mol

Reactant: C/C(=C\O)C1(O)CN1
Product: C[C@@]1(CO)O[C@]12CN2
Reaction energy: 86 ± 2 kJ/mol

Reactant: C/C(=C\O)C1(O)CN1
Product: C/C(C=O)=C1/CN1.O
Reaction energy: 49 ± 2 kJ/mol

* * *

Reactant: C/C=C/OC1COCN1
Product: C1=NCOC1.CCC=O
Reaction energy: 10 ± 3 kJ/mol

Reactant: C/C=C/OC1COCN1
Product: C/C=C/O.C1=NCOC1
Reaction energy: 47 ± 3 kJ/mol

Reactant: C/C=C/OC1COCN1
Product: C=NC(CO)O/C=C/C
Reaction energy: 28 ± 3 kJ/mol

Reactant: C/C=C/OC1COCN1
Product: C#CC.OC1COCN1
Reaction energy: 115 ± 3 kJ/mol

Reactant: C/C=C/OC1COCN1
Product: C=C(NCO)O/C=C/C
Reaction energy: 14 ± 3 kJ/mol

Reactant: C/C=C/OC1COCN1
Product: C/C=C/O/C=N\COC
Reaction energy: 45 ± 3 kJ/mol

* * *

Reactant: O=CC1=C(O)CNC1
Product: O=C1CNC/C1=C/O
Reaction energy: -9 ± 2 kJ/mol

Reactant: O=CC1=C(O)CNC1
Product: O=CC1CNCC1=O
Reaction energy: -1 ± 2 kJ/mol

Reactant: O=CC1=C(O)CNC1
Product: O=C[C@@H]1CN2C[C@]12O
Reaction energy: 165 ± 2 kJ/mol

Reactant: O=CC1=C(O)CNC1
Product: CNCC(=C=O)C=O
Reaction energy: 55 ± 2 kJ/mol

* * *

Reactant: CC(C)(C)CC(=O)Oc1ccccc1
Product: CC(C)(C)/C=C(/O)Oc1ccccc1
Reaction energy: 109 ± 2 kJ/mol

Reactant: CC(C)(C)CC(=O)Oc1ccccc1
Product: CC(C)(C)CC(=O)O.c1ccccc#1
Reaction energy: 313 ± 2 kJ/mol

* * *

Reactant: O=C(CC(F)(F)F)Oc1ccccc1
Product: O/C(=C/C(F)(F)F)Oc1ccccc1
Reaction energy: 99 ± 4 kJ/mol

Reactant: O=C(CC(F)(F)F)Oc1ccccc1
Product: O=C1C=CC=CC1.O=C=CC(F)(F)F
Reaction energy: 222 ± 4 kJ/mol

Reactant: O=C(CC(F)(F)F)Oc1ccccc1
Product: F.O=C(C=C(F)F)Oc1ccccc1
Reaction energy: 119 ± 4 kJ/mol

Reactant: O=C(CC(F)(F)F)Oc1ccccc1
Product: O=C=CC(F)(F)F.Oc1ccccc1
Reaction energy: 143 ± 4 kJ/mol

* * *

Reactant: CSSC(C)=C=C1CC1
Product: C=S.CC(=S)C=C1CC1
Reaction energy: 64 ± 3 kJ/mol

Reactant: CSSC(C)=C=C1CC1
Product: CSC(C(C)=S)=C1CC1
Reaction energy: -39 ± 3 kJ/mol

Reactant: CSSC(C)=C=C1CC1
Product: C=C(C#CCC)SSC
Reaction energy: -71 ± 3 kJ/mol

Reactant: CSSC(C)=C=C1CC1
Product: C=S.CC(S)=C=C1CC1
Reaction energy: 142 ± 3 kJ/mol

Reactant: CSSC(C)=C=C1CC1
Product: CSSC1(C)C#CCC1
Reaction energy: 132 ± 3 kJ/mol

* * *

Reactant: C=CC(S/C=C/CCl)c1ccc(OC)cc1
Product: COc1ccc(/C=C/CC(C=S)CCl)cc1
Reaction energy: -22 ± 5 kJ/mol